Calculated reactions, lowest barriers found (electronic energies, gas phase; products apart)

reaction, barrier, reaction energy (eV)
C=CCCC(C)(F)C(=C)C>>C=C1CCCCCC1(C)F,1.97 ± 0.03,-0.73 ± 0.03
C=CCCC(C)(F)C(=C)C>>C=CCCC(=C)C(=C)C.F,2.42 ± 0.03,0.59 ± 0.03
C=CCCC(C)(F)C(=C)C>>C=C(C)C(C)(F)C1CCC1,3.54 ± 0.09,0.08 ± 0.03
C=CCCC(C)(F)C(=C)C>>C.C#CC(C)(F)CCC=C,5.12 ± 0.03,1.55 ± 0.03